Easiest reactions found, calculated (electronic energies, gas phase; reactants and products apart; closed-shell steps only; from a machine-learned potential)

C1=CC12NCO2.COC=C(N)N

| product | reaction energy (kJ/mol) | barrier (kJ/mol) | kind |
|---|---|---|---|
| CO[C@@H](C(=N)N)[C@@H]1C[C@@]12NCO2 | -219 ± 4 | 56 ± 4 | addition |

CC(C)CCCC(C)CS

| product | reaction energy (kJ/mol) | barrier (kJ/mol) | kind |
|---|---|---|---|
| C=C(C)CCCC(C)C.S | +78 ± 3 | 319 ± 3 | loss of hydrogen sulfide |
| C=S.CCCCCC(C)C | +116 ± 3 | 334 ± 3 |  |

CNC(C)(Cl)CS

| product | reaction energy (kJ/mol) | barrier (kJ/mol) | kind |
|---|---|---|---|
| C/N=C(/C)CS.Cl | +75 ± 2 | 93 ± 2 | loss of hydrogen chloride |
| CN/C(C)=C\S.Cl | +72 ± 2 | 107 ± 2 | loss of hydrogen chloride |
| C=S.CNC(C)Cl | +119 ± 2 | 360 ± 2 |  |
| CC/C(Cl)=N/C.S | +58 ± 2 | 366 ± 2 | loss of hydrogen sulfide |

CP(N)C(C=O)CO

| product | reaction energy (kJ/mol) | barrier (kJ/mol) | kind |
|---|---|---|---|
| C=O.CP(N)/C=C/O | +110 ± 2 | 165 ± 2 | loss of formaldehyde |
| CP(N)OC/C=C\O | -36 ± 2 | 167 ± 2 |  |
| C=PN.O/C=C/CO | +147 ± 2 | 198 ± 2 |  |
| CP1N[C@@H](O)[C@H]1CO | +38 ± 2 | 200 ± 2 |  |
| C=C(C=O)P(C)N.O | +37 ± 2 | 226 ± 2 | loss of water |
| CPN.O=C=CCO | +125 ± 2 | 228 ± 2 |  |
| CP(N)[C@@H]1CO[C@@H]1O | +44 ± 2 | 229 ± 2 |  |
| C=O.CP(N)CC=O | +84 ± 2 | 366 ± 3 | loss of formaldehyde |

B1O[C@@H]2C=C[C@H]1C2

| product | reaction energy (kJ/mol) | barrier (kJ/mol) | kind |
|---|---|---|---|
| B=O.C1=CCC=C1 | +13 ± 2 | 76 ± 2 | retro-[4+2] cycloaddition |
| BOC1C=CC=C1 | +66 ± 2 | 253 ± 2 |  |

CN1CO[C@@](C)(F)[C@@H](N)C1

| product | reaction energy (kJ/mol) | barrier (kJ/mol) | kind |
|---|---|---|---|
| C=C1OCN(C)CC1N.F | +106 ± 3 | 197 ± 3 | loss of hydrogen fluoride |
| CN1C=CC(C)(F)OC1.N | +54 ± 3 | 319 ± 3 | loss of ammonia |
| C=O.CN1C[C@H](N)[C@]1(C)F | +157 ± 3 | 345 ± 3 | loss of formaldehyde |
| C=C(F)C(N)CN(C)CO | +106 ± 3 | 361 ± 3 |  |
| C/C(F)=C(\N)CN(C)CO | +77 ± 3 | 393 ± 3 |  |
| C[C@H](F)[C@@H](N)CN(C)C=O | -27 ± 3 | 429 ± 9 |  |
| CN(C)COC(C)(F)C=N | +87 ± 3 | 458 ± 3 |  |
| CC(F)OCN(C)CC=N | +82 ± 3 | 474 ± 3 |  |

CCCCC1CN1

| product | reaction energy (kJ/mol) | barrier (kJ/mol) | kind |
|---|---|---|---|
| [CH2-]/[NH+]=C/CCCC | +100 ± 2 | 203 ± 2 | ring opening |
| CCCCCC=N | -66 ± 2 | 264 ± 9 |  |
| CCCC/C=C/N | -58 ± 2 | 270 ± 2 |  |
| CCCC[C-]1C[NH2+]1 | +220 ± 2 | 280 ± 2 | [1,2] hydrogen shift |
| CCC/C=C/CN | -42 ± 2 | 301 ± 2 |  |

C=C(C)/C=C1\NO1

| product | reaction energy (kJ/mol) | barrier (kJ/mol) | kind |
|---|---|---|---|
| CC1=CC(=O)NC1 | -382 ± 2 | 51 ± 9 | [1,5] shift of a group |